Lowest calculated barriers found (electronic energies, gas phase; reactants and products apart; closed-shell steps only)

CC1(S/C(Cl)=C/O)CO1

| product | barrier (eV) | reaction energy (eV) |
|---|---|---|
| CC(=O)CS/C(Cl)=C/O | 2.11 ± 0.03 | -1.07 ± 0.03 |
| C=C(CO)S/C(Cl)=C/O | 2.47 ± 0.03 | -0.37 ± 0.03 |
| C=C1CO1.OCC(=S)Cl | 2.61 ± 0.03 | 1.45 ± 0.03 |

CC[C@H](O)[C@@H](C=C=N)/C=N/C

| product | barrier (eV) | reaction energy (eV) |
|---|---|---|
| C/N=C/C=C/C=N.CCC=O | 2.09 ± 0.03 | 0.12 ± 0.03 |
| CC[C@@H]1OC(=N)C[C@H]1/C=N/C | 2.36 ± 0.03 | -1.40 ± 0.03 |
| CC[C@H](O)[C@H](/C=N/C)CC#N | 2.90 ± 0.03 | -1.18 ± 0.03 |

C=C=C(C=C=N)ON

| product | barrier (eV) | reaction energy (eV) |
|---|---|---|
| C=C1N[C]C=C1ON | 1.35 ± 0.03 | -0.36 ± 0.02 |
| CC1=C(ON)C1C#N | 1.56 ± 0.02 | -0.42 ± 0.03 |
| C#C/C(=C\C=N)ON | 1.84 ± 0.02 | -0.45 ± 0.02 |
| CC#CC=C=N.N=O | 2.07 ± 0.03 | 0.92 ± 0.09 |

C[C@H]1OCC[C@@]1(C)C(=N)N

| product | barrier (eV) | reaction energy (eV) |
|---|---|---|
| C=COCCC(C)=C(N)N | 2.56 ± 0.03 | 1.15 ± 0.03 |
| C[C@H]1OCC[C@@]1(C)C#N.N | 2.89 ± 0.03 | 0.42 ± 0.03 |
| CCC(C)(CC=O)C(=N)N | 4.00 ± 0.09 | 0.18 ± 0.03 |
| C[C@H]1CCO[C@@H]1C.N=C=N | 4.42 ± 0.03 | 1.04 ± 0.03 |

CC[C@](O)(S)[C@@H](N)O

| product | barrier (eV) | reaction energy (eV) |
|---|---|---|
| CCC(=S)C(N)O.O | 1.59 ± 0.02 | 0.58 ± 0.02 |
| CCC(O)(S)C=N.O | 2.64 ± 0.02 | 0.61 ± 0.02 |
| CC.NC(O)C(O)=S | 3.25 ± 0.03 | 0.47 ± 0.02 |

C=CC(C)C=O.O=C1SC12CC2

| product | barrier (eV) | reaction energy (eV) |
|---|---|---|
| C[C@H](C=O)[C@H]1CSC2(CC2)C1=O | 0.68 ± 0.04 | -2.33 ± 0.04 |
| C=CC(C)(C=O)SC1(C=O)CC1 | 1.75 ± 0.09 | -1.29 ± 0.04 |
| C/C(C=O)=C\COC1SC12CC2 | 1.88 ± 0.04 | -0.41 ± 0.04 |

C=C1C(O)=CNCN1C

| product | barrier (eV) | reaction energy (eV) |
|---|---|---|
| CC1=[N+](C)CNC=C1[O-] | 1.58 ± 0.03 | 0.57 ± 0.03 |
| C=C1C(O)=C[N-]C[NH+]1C | 2.42 ± 0.03 | 1.47 ± 0.03 |
| C=C1C(=O)CNCN1C | 2.83 ± 0.03 | -0.27 ± 0.03 |
| C=N/C=C(O)\C(C)=N\C | 2.86 ± 0.03 | 0.14 ± 0.03 |
| CC1=C(O)C=NCN1C | 3.16 ± 0.03 | -0.14 ± 0.03 |

CC/N=C1\CC1(N)OC

| product | barrier (eV) | reaction energy (eV) |
|---|---|---|
| C=C([N-]CC)C(=[NH2+])OC | 0.59 ± 0.03 | -0.03 ± 0.03 |
| C=C(NCC)C(=N)OC | 0.79 ± 0.03 | -1.55 ± 0.03 |
| C=C(N)OC.[C-]#[N+]CC | 1.48 ± 0.03 | -0.20 ± 0.03 |
| CC/N=C1\CC1=N.CO | 2.87 ± 0.03 | 1.22 ± 0.03 |